Loss of chloride: 12 computed examples (gas phase, no zero-point energy; closed-shell steps only; from a machine-learned potential)

(barrier; kJ/mol)
CC(C(=O)[O-])c1ccc(Cl)cc1>>C#C/C=C\C1=COC(=O)C1C.[Cl-]  391 ± 4
NCC(O)CCl>>OC1C[NH2+]C1.[Cl-]  280 ± 2
CC(=O)OCC(CCl)C(=O)[O-]>>C=C(COC(C)=O)C(=O)O.[Cl-]  208 ± 3
CC(=O)OCC(CCl)C(=O)[O-]>>CC(=O)OCC1COC1=O.[Cl-]  70 ± 3
O=C([O-])C(CO)CCl>>O=C1OCC1CO.[Cl-]  246 ± 2
CC(CCl)C(=O)[O-]>>C=C(C)C(=O)O.[Cl-]  227 ± 2
O=C([O-])C(CCl)OC(F)(F)F>>C=C(OC(F)(F)F)C(=O)O.[Cl-]  200 ± 3
O=C([O-])CCc1ccc(Cl)cc1>>C#C/C=C\C1=COC(=O)CC1.[Cl-]  394 ± 4
O=C([O-])CCCCl>>O=C1CCCO1.[Cl-]  49 ± 2
C[C@@H](Cl)N(C)[C@H](C)SN>>C=C[NH+](C)C(C)SN.[Cl-]  295 ± 3
O=C([O-])C(CCl)OC(F)(F)F>>O=C1OCC1OC(F)(F)F.[Cl-]  96 ± 3
O=C([O-])C(CO)c1ccc(Cl)cc1>>C#C/C=C\C1=COC(=O)C1CO.[Cl-]  426 ± 4